Lowest calculated barriers found (gas phase, electronic energies; reactants and products apart; closed-shell steps only; machine-learned potential, ±3 kJ/mol)

reactant: CC[SiH](C)Cl.C[Si]1(CO)NO1
product: C.CC[Si@H](Cl)OC[Si@@]1(C)NO1
reaction energy: -111 kJ/mol
barrier: 197 kJ/mol